Lowest calculated barriers found (gas phase, electronic energies; closed-shell steps only)

**CC1(C)C[C@]2(C)C[C@@H]2[C@@H]1C=O**
  C=C1CCC(C=O)C(C)(C)C1   energy change -10.8 ± 0.4 kcal/mol, Ea = 80.6 ± 2.0 kcal/mol
  CC1=CCC(C=O)C(C)(C)C1   energy change -13.2 ± 0.4 kcal/mol, Ea = 95.6 ± 0.4 kcal/mol